Isomers, calculated energies in kJ/mol (electronic energies, gas phase; best shapes found)

N#CC(=S)OCN1CN1 < [S-][N+]#C[C@H]1OCN2N[C@H]12 < [S-][N+]#CC1OCN2CN12 < S=NC#COCN1CN1 < [CH2-]/[NH+]=N/COC#CN=S
0, 43 ± 3, 68 ± 3, 277 ± 3, 302 ± 9

---

C=C1CC(N(C)CC)BS1 < C=C1CC([N+](=C)CC)[BH2-]S1 < C=C1S[BH2-]C1/C=[N+](/C)CC < C=C=CC(BS)N(C)CC < CCN1CC[C@H]2C[C@H]1BS2
0, 86 ± 3, 111 ± 3, 121 ± 3, 289 ± 3

---

C[C+]1CCC(Br)C1 < BrC1C[CH+]CCC1 < BrC1[CH+]CCCC1
0, 43 ± 2, 57 ± 2

---

CC(/C=N\C(N)=S)CS < N[C@]1(S)C[C@H]2CS[C@H]2N1 ≈ N[C@]1(S)C[C@@H](CS)C=N1 < N[C@]12C[C@@H](CS)CN1S2 < [NH3+][C@]1([S-])C[C@@H](CS)C=N1
0, 16 ± 3, 16 ± 3, 74 ± 3, 97 ± 3